Lowest calculated barriers found (gas phase, electronic energies; products apart; closed-shell steps only; from a machine-learned potential)

# BCO/C(Br)=N\C(C)(Cl)SO

| product | barrier (kcal/mol) | reaction energy (kcal/mol) | kind |
|---|---|---|---|
| C/C(Cl)=N/C(=O)Br.O[S+]1[BH2-]C1 | 62 ± 1 | -20 ± 1 |  |

# COC(=O)CC(=O)CF

| product | barrier (kcal/mol) | reaction energy (kcal/mol) | kind |
|---|---|---|---|
| COC(=O)/C=C(\O)CF | 63 ± 1 | -3 ± 1 | [1,3] hydrogen shift |
| COC(=O)/C=C(/O)CF | 63 ± 1 | 3 ± 1 | [1,3] hydrogen shift |
| CO/C(O)=C\C(=O)CF | 63 ± 1 | 21 ± 1 | [1,3] hydrogen shift |
| COC1(O)C/C(=C\F)O1 | 64 ± 1 | 38 ± 1 |  |
| COC(=O)C/C(O)=C\F | 71 ± 1 | 9 ± 1 | [1,3] hydrogen shift |
| CO.O=C=CC(=O)CF | 73 ± 1 | 33 ± 1 | loss of methanol |

# O=C(CS)CCl

| product | barrier (kcal/mol) | reaction energy (kcal/mol) | kind |
|---|---|---|---|
| OC1(CCl)CS1 | 40 ± 1 | 7 ± 1 |  |
| O/C(=C/S)CCl | 66 ± 1 | 8 ± 1 | [1,3] hydrogen shift |
| O/C(=C/Cl)CS | 67 ± 1 | 9 ± 1 | [1,3] hydrogen shift |
| CCl.O=C1CS1 | 69 ± 1 | 25 ± 1 | loss of chloromethane |
| SCC1(Cl)CO1 | 71 ± 1 | 23 ± 1 |  |
| SC1(CCl)CO1 | 73 ± 1 | 24 ± 1 |  |
| C=C(CCl)OS | 76 ± 2 | 30 ± 1 | [1,3] shift of a group |
| C=S.O=CCCl | 114 ± 1 | 32 ± 1 |  |